Calculated reactions (gas phase, no zero-point energy; machine-learned potential)

reaction, barrier (kcal/mol)
C=C(Cl)[C@@]1(C)[C@H]2NN21 -> C=C(Cl)/C(C)=N/C=N | 25 ± 2
C=C(Cl)[C@@]1(C)[C@H]2NN21 -> C=C(Cl)/C(C)=C\N=N | 38 ± 2
CN1[C@]2(C)N[C@]12S -> C/N=C(\C)N[C]S | 13 ± 1
CN1[C@]2(C)N[C@]12S -> CN1C(=S)C1(C)N | 40 ± 1